Computed reactions and their energies (gas phase, no zero-point energy; reactants and products apart; closed-shell steps only; from a machine-learned potential, ±0.6 kcal/mol)

O=C1CCPC1
- C=PCCC=O: ΔE 26 kcal/mol
- OC12CCP1C2: ΔE 25 kcal/mol
- OC1=CCPC1: ΔE 10 kcal/mol  ([1,3] hydrogen shift)
- OC1=CPCC1: ΔE 10 kcal/mol  ([1,3] hydrogen shift)

* * *

BNC(=C)C.FC1(F)C2=C1C2
- BNC(=C)C[C@@]12C[C@@H]1C2(F)F: ΔE -74 kcal/mol  (addition)

* * *

N#CP(N)C1CN1
- N=CCN=C=PN: ΔE 20 kcal/mol
- N#CCC1NP1N: ΔE -13 kcal/mol
- N=C1N2CC2P1N: ΔE 18 kcal/mol

* * *

C=CC#CCCOCC
- C=CC#CC=C.CCO: ΔE 15 kcal/mol  (loss of ethanol)
- CC=C=C=CCOCC: ΔE 9 kcal/mol  ([1,5] hydrogen shift)

* * *

BO.COC(=O)/C=C/Cl
- CO/C(=C/CCl)OBO: ΔE -37 kcal/mol  (addition)
- BOC(Cl)/C=C(\O)OC: ΔE 9 kcal/mol  (addition)
- C=CC(=O)OC.OBCl: ΔE -38 kcal/mol
- CO/C(O)=C/C(Cl)BO: ΔE -12 kcal/mol  (addition)
- BOC(Cl)CC(=O)OC: ΔE -16 kcal/mol  (addition)

* * *

NO/C=C/CBNCO
- C=CC=O.NBNCO: ΔE -54 kcal/mol
- C=NBC/C=C/ON.O: ΔE 24 kcal/mol  (loss of water)
- C=O.NBC/C=C/ON: ΔE 17 kcal/mol  (loss of formaldehyde)
- NOC1CCBN1CO: ΔE -17 kcal/mol

* * *

C#C[C@@H]1O[C@@]2(C[C@@H]2N)S1
- C#CC=O.C=C1SC1N: ΔE -3 kcal/mol

* * *

C#CC/C=C/C(=O)OC.CS
- C#CC/C=C/C(O)(OC)SC: ΔE 7 kcal/mol  (addition)
- C#CCC(CC(=O)OC)SC: ΔE -21 kcal/mol  (addition)
- C=C(C/C=C/C(=O)OC)SC: ΔE -35 kcal/mol  (addition)
- C#CCC(/C=C(/O)OC)SC: ΔE 7 kcal/mol  (addition)
- C#CCC=C.COC(=O)SC: ΔE 1 kcal/mol
- C=C(CS)C/C=C/C(=O)OC: ΔE -38 kcal/mol  (addition)
- C#CCC(/C=C(/O)OC)CS: ΔE 5 kcal/mol  (addition)